Lowest calculated barriers found (electronic energies, gas phase; reactants and products apart; closed-shell steps only; machine-learned potential)

product, barrier, reaction energy (kJ/mol)

Start: OC(O)O/N=C/Cl
O/N=C/Cl.O=CO	165 ± 2	7 ± 2
O.O=CO/N=C/Cl	187 ± 2	24 ± 2
O=CO.O=NCCl	205 ± 2	65 ± 2
N#CCl.OC(O)O	261 ± 2	-83 ± 2
O=C(O)O/N=C/Cl.[H][H]	345 ± 2	49 ± 2
Start: C=NCC(=N)F.NNC=C1CC1
C=NCC(N)(F)C1(/C=N\N)CC1	115 ± 4	-171 ± 4
C=NC[C@@H](F)N[C@@H](NN)C1=CC1	194 ± 4	22 ± 4
Start: CN1C(F)=C=NCC1Cl
C/N=C(\F)C#N.C=CCl	116 ± 3	-102 ± 3
CN1[C@@H](Cl)C[C@]1(F)C#N	137 ± 9	-185 ± 3
CN1[C@@H](F)C#[N+][CH-][C@@H]1Cl	184 ± 3	51 ± 3
Start: C=C/C(CC1CC1)=N\P
C/C=C(/CC1CC1)N=P	106 ± 3	13 ± 3
P=NC1(CC2CC2)CC1	180 ± 9	55 ± 3
C=C[C-](CC1CC1)[NH+]=P	212 ± 3	36 ± 3
C=C/C(=C/C1CC1)NP	269 ± 3	-3 ± 3
C1=CC1.C=CC(=C)NP	298 ± 3	208 ± 3
Start: CC(=C=O)OC(=O)NO
CC1OC(=O)N(O)C1=O	179 ± 3	-173 ± 3
CC1OC(=O)NOC1=O	198 ± 3	-148 ± 3
CC(O)=C=O.O=C=NO	227 ± 3	130 ± 3
C=C=C=O.O=C(O)NO	244 ± 3	85 ± 3
Start: CC(=O)NCCCOC(F)(F)F
C/C(O)=N\CCCOC(F)(F)F	199 ± 4	61 ± 4
C=C(O)NCCCOC(F)(F)F	285 ± 4	114 ± 4
C.O=C=NCCCOC(F)(F)F	365 ± 4	74 ± 4
C=COC(F)(F)F.CNC(C)=O	380 ± 9	116 ± 4